Isomers by computed energy, eV (gas phase, no zero-point energy; best shapes found; ±0.03 eV)

C=C/C(C)=C/C(C)Br  0.00
C=CC(Br)/C(C)=C/C  0.20
C=CC(Br)/C(C)=C\C  0.23
C=CC(C)/C(C)=C/Br  0.30
C=CC(C)(C=C)CBr  0.39
C=C[C@]1(C)[C@H](C)[C@H]1Br  0.58

OCC[C@H](O)[C@@H]1C=NCC1  0.00
OCC/C(O)=C1/CCNC1  0.23
C=NC[C@]1(C)OCC[C@@H]1O  0.31
C=C1CNCOC1CCO  0.49
C=NCC(=C)C(O)CCO  0.98
C=C1CN(C)C1(O)CCO  1.08